Isomers, calculated energies in kcal/mol (gas phase, electronic energies; best shapes found; ±0.5 kcal/mol)

| isomer | energy |
|---|---|
| C=C=C(C)/C=N/S | 0 |
| C=C1C(C)C=[N+]1[S-] | 4 |
| C=C1C(C)=CN1S | 9 |
| CC1=C(CS)N=C1 | 23 |
| CC1=C(C)[N+]([S-])=C1 | 24 |

| isomer | energy |
|---|---|
| CC(C)NC(=O)CSN | 0 |
| CC(C)/N=C(/O)CSN | 15 |
| CC(C)OC(=N)CSN | 16 |
| CC(C)NC1(O)CSN1 | 32 |